Easiest reactions found, calculated (electronic energies, gas phase; reactants and products apart; closed-shell steps only)

product, barrier, reaction energy (kcal/mol)

CP1C=CC(N)C1
C.NC1=CC=PC1	63.0 ± 0.5	8.4 ± 0.5  (loss of methane)
CP1C[C@H]2N[C@H]2C1	74.7 ± 0.5	10.4 ± 0.5
C/P=C/C=C(\C)N	80.0 ± 0.5	9.2 ± 0.5
CP(C)/C=C\C=N	97.2 ± 0.5	9.9 ± 0.5

* * *

COC[C@H]1C(=O)NC(=O)[C@@H]1CC#N
COC[C@H]1C(=O)N=C(O)[C@@H]1CC#N	55.4 ± 0.9	17.3 ± 0.9  ([1,3] hydrogen shift)
COCC(=C=O)C(CC#N)C(N)=O	92.5 ± 0.9	32.1 ± 0.9
C.N#CC[C@H]1C(=O)NC(=O)[C@@H]1C=O	94.2 ± 2.2	2.0 ± 0.9  (loss of methane)
COC[C@H]1C(=O)NC(=O)[C@]12CC2=N	96.9 ± 2.2	37.0 ± 0.9
COCCC(CC#N)C(=O)N=C=O	113.8 ± 0.9	21.1 ± 0.9

* * *

NC(=C=S)C(=O)C1CS1
N/C(C=S)=C(\[O-])C1C=[S+]1	44.1 ± 2.1	33.0 ± 2.1  ([1,5] hydrogen shift)
N=C1C(=S)[C@]1(O)[C@H]1CS1	52.3 ± 0.6	42.0 ± 0.6
NC(=C=S)C(=O)CC=S	53.2 ± 0.7	3.0 ± 0.6
NC(=C=S)C(=O)/C=C\S	54.4 ± 2.1	-2.7 ± 0.6
N=C(C=S)C(=O)C1CS1	69.4 ± 2.1	-1.3 ± 0.6  ([1,3] hydrogen shift)

* * *

CS(=O)C1C(=O)NC(=O)C1c1ccco1
C[S+](O)C1C([O-])=NC(=O)C1c1ccco1	38.9 ± 1.1	38.1 ± 1.1  ([1,5] hydrogen shift)
CSO.O=C1C=C(c2ccco2)C(=O)N1	65.2 ± 1.1	12.9 ± 1.1
O=C1NC(=O)C2C1S(=O)CC21CC=CO1	83.8 ± 1.1	-0.2 ± 1.1
C[S+]1OC2(CC=CO2)C2C(=O)NC([O-])=C21	96.5 ± 1.1	28.5 ± 1.1

* * *

C=CC(S)CS.CC(C)=CN=S
C=CC(CS)SS/N=C/C(C)C	21.1 ± 2.2	-41.8 ± 2.2  (addition)
C=CC(S)CS/[SH]=N/C=C(C)C	22.0 ± 2.2	-3.4 ± 2.2  (addition)
C=CC(S)CSSNC=C(C)C	24.2 ± 2.2	-38.9 ± 2.2  (addition)
C=CC(CS)SC(C)(C)CN=S	37.9 ± 2.2	-14.2 ± 2.2  (addition)

* * *

CO[C@H]1C(=O)NC(=O)[C@H]1c1ccncc1
CO[C@H]1C(O)=NC(=O)[C@H]1c1ccncc1	55.8 ± 1.1	16.3 ± 1.1  ([1,3] hydrogen shift)